Computed reactions and their energies (electronic energies, gas phase; products apart; closed-shell steps only; from a machine-learned potential, ±0.4 kcal/mol)

Reactions of CC/C([SiH3])=C(/F)OC
  C=C.CO/C(F)=C\[SiH3]   ΔE = 25.7 kcal/mol

---

Reactions of C/N=C(/C)CN
  C=NC(=C)C.N   ΔE = 12.5 kcal/mol
  C=C(CN)NC   ΔE = -1.4 kcal/mol
  CN/C(C)=C/N   ΔE = 0.8 kcal/mol
  C.C=N.[C-]#[N+]C   ΔE = 39.5 kcal/mol